Computed reactions and their energies (gas phase, electronic energies; products apart; ±0.6 kcal/mol)

reaction, reaction energy (kcal/mol)
C=C(C)C(C)=N >> CC1=C(C)NC1  +19.9
C=C(C)C(C)=N >> C=C(C)C(=C)N  +4.2
C=C(C)C(C)=N >> CC1(C)CC1=N  +23.5
C=C(C)C(C)=N >> C.C=C(C)C#N  +6.1
C=C(C)C(C)=N >> C=CC.CC#N  +9.7
CC(=O)OC(=N)CCN >> CC(=O)O.N#CCCN  +0.1
CC(=O)OC(=N)CCN >> C=C(N)OC(C)=O.C=N  +29.3
CC(=O)OC(=N)CCN >> CC(=O)O.N=C=CCN  +27.8
CC(=O)OC(=N)CCN >> C=C=O.NCCC(N)=O  +15.9
CC(=O)OC(=N)CCN >> CC(=O)OC1(N)CCN1  +6.8
CC(=O)CCC(=N)C1CO1 >> CC1=CC[C@](N)([C@H]2CO2)O1  +0.9
CC(=O)CCC(=N)C1CO1 >> C=C1CC[C@](N)([C@@H]2CO2)O1  +4.4
CC(=O)CCC(=N)C1CO1 >> CC1(O)CC/C(=C2\CO2)N1  +12.6
CC(=O)CCC(=N)C1CO1 >> CC(=O)CCC(=N)C(C)=O  -27.4
CC(=O)CCC(=N)C1CO1 >> CC(=O)CCC(=N)CC=O  -19.0
CC(=O)CCC(=N)C1CO1 >> C/C(O)=C\CC(=N)C1CO1  +12.3